Computed reactions, easiest found (gas phase, electronic energies; reactants and products apart; closed-shell steps only; from a machine-learned potential)

product, barrier, reaction energy (kcal/mol)

CNC/C(C(=O)CCl)=C(/C)O
CNCC(C(C)=O)C(=O)CCl	59 ± 1	-2 ± 1  ([1,3] hydrogen shift)
C=C(O)C(CNC)/C(O)=C/Cl	79 ± 1	17 ± 1
CNC[C@]1(C(=O)CCl)C[C@@H]1O	81 ± 2	18 ± 1
C.CNCC(=C=O)C(=O)CCl	91 ± 1	18 ± 1  (loss of methane)

C=CCCNC(=O)C(N)C=C
C/C=C\N.C=CCCN=C=O	57 ± 1	14 ± 1
C=CC.C=CC(N)C(=O)N=C	57 ± 1	35 ± 1  (loss of propene)
C=C[C@H](N)C1=NCC[C@@H](C)O1	57 ± 1	-1 ± 1
C=CCCN=C=O.C=CCN	90 ± 1	21 ± 1

C=NPCC.CN/C=C/S
CCPNCC(C=S)NC	16 ± 1	-18 ± 1  (addition)
C=NP(CC)C(S)CNC	75 ± 1	-22 ± 1  (addition)
CCPN(C)CC(S)C=N	77 ± 1	-22 ± 1

CS(=O)(=O)CNC(=O)C(N)C(F)F
CS(=O)(O)=CNC(=O)C(N)C(F)F	61 ± 1	47 ± 1  ([1,3] hydrogen shift)
C=S1(=O)CNC(O)(C(N)C(F)F)O1	69 ± 1	61 ± 1
CS(=O)(=O)CNC(=O)/C(N)=C/F.F	72 ± 1	18 ± 1  (loss of hydrogen fluoride)
CS(=O)(=O)CN=C=O.NCC(F)F	103 ± 1	24 ± 1

C[C@H]1CC(N)=C[C@]2(N)N[C@]12F
CC1CC(N)=CC(=N)C1=N.F	12 ± 1	-12 ± 1  (loss of hydrogen fluoride)
C[C@H]1CC(N)=CC(=N)[C@@]1(N)F	38 ± 1	-26 ± 1
C[C@H]1CC(N)=C[C@]2(N)N=C12.F	63 ± 1	31 ± 1  (loss of hydrogen fluoride)
C=C(N)/C=C(\N)N/C(F)=C/C	65 ± 1	7 ± 1

COCNC(=O)C(N)[Si](C)(C)C
C=NC(=O)C(N)[Si](C)(C)C.CO	58 ± 1	30 ± 1  (loss of methanol)
COC/N=C(/O)C(N)[Si](C)(C)C	61 ± 1	18 ± 1  ([1,3] hydrogen shift)
COCN=C=O.C[Si](C)(C)CN	91 ± 1	26 ± 1

CNC1=C=CNCO1
C/N=C1/C=CNCO1	22 ± 1	-44 ± 1  ([1,3] hydrogen shift)
C=O.CNC#CC=N	30 ± 1	16 ± 1  (retro-[4+2] cycloaddition)

COCC(N)C(=O)NCS
C=S.COCC(N)C(=N)O	39 ± 1	37 ± 1
C=S.COCC(N)C(N)=O	49 ± 1	23 ± 1
COCC(N)C(=O)[NH2+]C[S-]	52 ± 1	45 ± 1  ([1,3] hydrogen shift)
C=NC(=O)C(N)COC.S	60 ± 1	32 ± 1  (loss of hydrogen sulfide)

COCB(C)C(N)F
COC[B-](C)(F)C=[NH2+]	4 ± 1	-24 ± 1  ([1,2] shift of a group)
COCB(C)C=N.F	43 ± 1	15 ± 1  (loss of hydrogen fluoride)
COC[BH-](C)/[NH+]=C/F	56 ± 1	3 ± 1
C/B=C\OC.NCF	63 ± 1	50 ± 1

C/C(=C/CF)CC(C)(N)Br
Br.C=C(N)C/C(C)=C\CF	21 ± 1	21 ± 1  (loss of hydrogen bromide)
C=C/C(C)=C\C(C)(N)Br.F	62 ± 1	12 ± 1  (loss of hydrogen fluoride)
C=C(C)CCF.C=C(N)Br	66 ± 1	30 ± 1

C=CC(=O)F.NC(N=O)NS
C=CC(=O)NC(N=O)NS.F	30 ± 1	-6 ± 1
C=C[C@](O)(F)N[C@@H](N=O)NS	41 ± 1	-1 ± 1  (addition)
C[C@H](N[C@@H](N=O)NS)C(=O)F	61 ± 1	-17 ± 1  (addition)
C[C@H](N[C@H](N=O)NS)C(=O)F	62 ± 1	-16 ± 1  (addition)

C=C1NC1(C)/C=C\C
C/C=C\C1(C)CC1=N	31 ± 2	-5 ± 1  ([1,3] shift of a group)
C=C=NC(C)/C=C\C	56 ± 1	-12 ± 1